[3,3] sigmatropic shift, calculated (gas phase, electronic energies; closed-shell steps only; from a machine-learned potential)

(barrier, reaction energy; kcal/mol)
C=CN(C=O)OC(=C)N → NC(=O)CC/C=N/C=O: 15.4 ± 0.6, -62.2 ± 0.6
C=C[C@@]1(N=N)C[C@]2(Br)C=C[C@@H]21 → C=CC1=NN[C@@H]2C=C[C@]2(Br)C1: 16.9 ± 0.8, -33.9 ± 0.8
C=C(N)N(C)N=C=CBNC → C/N=C(\N)CC(BNC)C#N: 17.2 ± 0.8, -55.9 ± 0.8
C=C=C(C)OC#N → CC#CCN=C=O: 19.8 ± 0.5, -26.4 ± 0.5
C=C(N)OC(N)C#CS → NC=C=C(S)CC(N)=O: 20.5 ± 0.6, -35.0 ± 0.6
F/C(Br)=N\SOC1=CSSC1 → O=C1CSS[C@@H]1[C@](F)(Br)N=S: 24.7 ± 2.1, -5.6 ± 2.1
NN=C=C=C1COC1=S → C=C1C(=O)SC1=C=NN: 37.3 ± 2.1, -28.9 ± 0.6
N/C(=C\Cl)SC=C=O → C#COC(Cl)C(N)=S: 50.2 ± 0.6, 29.5 ± 0.6
C=C/C=C(/CCl)C(=O)ON=C → C=CC(CN=O)C(=C=O)CCl: 58.0 ± 0.8, 28.1 ± 0.8
C=C=C1NC(F)C=CO1 → C=C1C(=N)OC1/C=C/F: 58.9 ± 0.7, -5.4 ± 0.6